Easiest reactions found, calculated (gas phase, electronic energies; products apart)

C=C/C(SN)=C(/C)Br

| product | barrier (kJ/mol) | reaction energy (kJ/mol) | kind |
|---|---|---|---|
| CC1(Br)CC=C1SN | 185 ± 2 | 15 ± 2 | ring closure (ring of 4) |
| C=CC(=S)C(=C)Br.N | 207 ± 2 | 44 ± 2 | loss of ammonia |
| C/C(Br)=C1/CCNS1 | 245 ± 2 | -59 ± 2 |  |
| C=CC(=S)C(C)(N)Br | 267 ± 3 | -45 ± 2 | [1,3] shift of a group |
| C=C(Br)/C(=C\C)SN | 270 ± 2 | 7 ± 2 | [1,5] hydrogen shift |

C=C=C(C)/C=C/O

| product | barrier (kJ/mol) | reaction energy (kJ/mol) | kind |
|---|---|---|---|
| C=C1C(C)=CC1O | 132 ± 1 | -12 ± 1 | ring closure (ring of 4) |
| C=C=C(C)CC=O | 259 ± 1 | -19 ± 1 | [1,3] hydrogen shift |
| C=C/C(C)=C/C=O | 329 ± 1 | -90 ± 1 | [1,5] hydrogen shift |
| C#CO.CC#CC | 348 ± 1 | 200 ± 1 |  |